Isomers, calculated energies in kcal/mol (gas phase, no zero-point energy; best shapes found; machine-learned potential, ±0.6 kcal/mol)

| isomer | energy |
|---|---|
| C1=C2CNCN2CC1 | 0.0 |
| C=NCC1=NCCC1 | 0.6 |
| C=NCN1C=CCC1 | 13.4 |
| [CH-]1CCC2=[N+]1CNC2 | 32.6 |